Easiest reactions found, calculated (electronic energies, gas phase; closed-shell steps only; machine-learned potential)

O=S1(=O)CCC=C1Oc1ccccc1

| product | barrier (kcal/mol) | reaction energy (kcal/mol) |
|---|---|---|
| O=S1(O)=CCC=C1Oc1ccccc1 | 66.2 ± 1.0 | 43.8 ± 1.0 |
| C=CC1(Oc2ccccc2)CS1(=O)=O | 74.1 ± 1.0 | 35.5 ± 1.0 |

---

CC(=O)C1=CCCS1(=O)=O

| product | barrier (kcal/mol) | reaction energy (kcal/mol) |
|---|---|---|
| CC(=O)C1=S(=O)(O)CC=C1 | 57.6 ± 0.7 | 35.7 ± 0.7 |
| C/C(O)=C1\C=CCS1(=O)=O | 59.4 ± 0.7 | 4.3 ± 0.7 |
| CC(=O)C1=CCC=S1(=O)O | 64.9 ± 0.7 | 44.7 ± 0.7 |
| C=C(O)C1=CCCS1(=O)=O | 71.9 ± 0.7 | 10.2 ± 0.7 |
| C/C=C\C(C(C)=O)=S(=O)=O | 96.7 ± 2.1 | 32.6 ± 0.7 |
| O=S1(=O)CCC2CC(O)=C21 | 109.8 ± 0.8 | 27.4 ± 0.7 |

---

O=S1(=O)CCC=C1C1CO1

| product | barrier (kcal/mol) | reaction energy (kcal/mol) |
|---|---|---|
| O=CCC1=CCCS1(=O)=O | 52.2 ± 2.2 | -22.2 ± 0.7 |
| O=S1(O)=C(C2CO2)C=CC1 | 63.6 ± 0.7 | 43.9 ± 0.7 |
| C/C=C\C(C1CO1)=S(=O)=O | 88.3 ± 0.7 | 31.5 ± 0.7 |
| O=S1(O)=C2C(CC1)C1OC21 | 104.4 ± 0.8 | 63.3 ± 0.7 |

---

COC(=O)C1=CCCS1(=O)=O

| product | barrier (kcal/mol) | reaction energy (kcal/mol) |
|---|---|---|
| CO/C(O)=C1\C=CCS1(=O)=O | 58.1 ± 0.8 | 16.2 ± 0.8 |
| COC(=O)C1=CCC=S1(=O)O | 64.4 ± 0.8 | 43.3 ± 0.8 |
| O=S1(=O)CCC2COC(O)=C21 | 87.6 ± 0.8 | 5.2 ± 0.8 |
| C/C=C\C(C(=O)OC)=S(=O)=O | 94.7 ± 2.2 | 32.5 ± 0.8 |
| COC(=O)[C@@]12CC[C@@H]1S2(=O)=O | 97.0 ± 2.1 | 39.7 ± 0.8 |

---

C#CCC1=CCCS1(=O)=O

| product | barrier (kcal/mol) | reaction energy (kcal/mol) |
|---|---|---|
| C=C1CC12C=CCS2(=O)=O | 55.6 ± 0.7 | 4.9 ± 0.7 |
| C=C=CC1=CCCS1(=O)=O | 63.0 ± 0.7 | -2.2 ± 0.7 |
| C#CCC1=S(=O)(O)CC=C1 | 66.0 ± 0.7 | 46.6 ± 0.7 |
| C#CCC1=CCC=S1(=O)O | 67.6 ± 0.7 | 44.6 ± 0.7 |
| O=S12=CCC3C4(CO1)CC342 | 113.2 ± 0.8 | 56.3 ± 0.7 |
| O=S1CCC=C1C=C=CO | 121.9 ± 0.7 | 8.2 ± 0.7 |

---

O=S1(=O)CCC=C1OC(F)(F)F

| product | barrier (kcal/mol) | reaction energy (kcal/mol) |
|---|---|---|
| O=S1(O)=CCC=C1OC(F)(F)F | 66.9 ± 0.8 | 43.5 ± 0.8 |
| O=S1(=O)CC[C-]=C1[OH+]C(F)(F)F | 98.5 ± 0.8 | 97.7 ± 0.8 |
| O=S1(=O)[C@@H]2CC[C@@]21OC(F)(F)F | 99.7 ± 0.8 | 37.0 ± 0.8 |